Substitution at carbon: 4 computed examples (gas phase, electronic energies; relative to separate molecules; from a machine-learned potential)

barrier in kJ/mol
CC(=O)OC(C)=O.[CH2-][S+](C)C>>CC(=O)C[S+](C)C.CC(=O)[O-]  -4 ± 3
CC(N)Br.[CH2-][S+](C)C>>CC(N)C[S+](C)C.[Br-]  59 ± 3
ClC/C=C/CCl.[CH2-][S+](C)C>>C[S+](C)CC/C=C/CCl.[Cl-]  80 ± 3
CP(C)/C=C/[N+](=O)[O-].[CH2-][S+](C)C>>C=[S+]C.CON([O-])/C=C/P(C)C  155 ± 9